Calculated reactions, lowest barriers found (electronic energies, gas phase; reactants and products apart; closed-shell steps only)

reaction, barrier, reaction energy (kcal/mol)
C=[O+][O-].CC(=O)N=[N+]=[N-] -> CC1(N=[N+]=[N-])OCOO1 | -3 ± 1 | -44 ± 1
C=[O+][O-].CC(=O)N=[N+]=[N-] -> C=O.CC(=O)N=O.N#N | 16 ± 1 | -86 ± 2
C=[O+][O-].CC(=O)N=[N+]=[N-] -> CC(=O)N=[N+]=NCO[O-] | 22 ± 2 | +18 ± 2
C[C@@H](O)[C@H](F)[C@@H](N)O -> C[C@@H](O)[C@H](F)C=O.N | 39 ± 1 | +16 ± 1
C[C@@H](O)[C@H](F)[C@@H](N)O -> C[C@@H](O)[C@H](F)C=N.O | 50 ± 1 | +17 ± 1
C[C@@H](O)[C@H](F)[C@@H](N)O -> CC(O)/C(F)=C/N.O | 67 ± 1 | +18 ± 1
C[C@@H](O)[C@H](F)[C@@H](N)O -> C/C(O)=C\C(N)O.F | 68 ± 1 | +14 ± 1
C[C@@H](O)[C@H](F)[C@@H](N)O -> CC(O)CF.NC=O | 86 ± 1 | +4 ± 1
C=C1N=C(C)C(=O)O1 -> CC(=C=O)N1CC1=O | 70 ± 1 | +60 ± 1
C=C1N=C(C)C(=O)O1 -> CC1=NC(=O)CC1=O | 77 ± 1 | -1 ± 1
C=C1N=C(C)C(=O)O1 -> C=c1[nH]c(=C)c(=O)o1 | 82 ± 1 | +9 ± 1